Calculated reactions, lowest barriers found (electronic energies, gas phase; products apart)

From CC(C)(C)C1=C(S)N1
* CC(C)(C)C(=N)[C]S, barrier 0.46 ± 0.03 eV   ΔE -0.37 ± 0.02 eV
* CC(C)(C)C(S)=C=N, barrier 0.79 ± 0.09 eV   ΔE -1.88 ± 0.02 eV
* CC(C)(C)[C@@]12N[C@@H]1S2, barrier 1.71 ± 0.03 eV   ΔE -0.78 ± 0.02 eV
* CC(C)(C)C1=NC1=S.[H][H], barrier 2.02 ± 0.03 eV   ΔE -0.19 ± 0.02 eV
* C.CC(C)=C1N=C1S, barrier 2.76 ± 0.09 eV   ΔE -0.18 ± 0.03 eV